Isomers by computed energy, kJ/mol (gas phase, electronic energies; best shapes found; ±4 kJ/mol)

CC1=[O+][BH-](N(CO)C(N)=O)C=C1  0
C=C1CC2OC(N)=[N+](CO)[BH-]2O1  14
C=C1C=C[BH-](/[N+](CO)=C(/N)O)O1  32
CC1=[O+][BH-](N(CO)C(=N)O)C=C1  85
C=C1C=C[BH-]([NH+](CO)C(=N)O)O1  113